Calculated reaction energies (electronic energies, gas phase; reactants and products apart; closed-shell steps only; machine-learned potential)

**C=C1O[C@@]12C[C@@]2(C)O**

| product | reaction energy (kcal/mol) |
|---|---|
| C=C(C)O.C=C=C=O | -7.1 ± 0.3 |

**CN1CNC(=O)C=C1Br**

| product | reaction energy (kcal/mol) |
|---|---|
| CN1CN=C(O)C=C1Br | +8.0 ± 0.6 |
| C/N=C(\Br)C=C=O.C=N | +44.1 ± 0.6 |
| C[NH+]1CN=C([O-])C=C1Br | +45.3 ± 0.6 |
| CN1CNC(O)=C=C1Br | +52.0 ± 0.6 |
| CN1C=CC(=O)NC1Br | -12.4 ± 0.6 |
| C=NC(=O)C/C(Br)=N/C | +15.9 ± 0.6 |
| CN(C=N)/C(Br)=C\C=O | +24.5 ± 0.6 |

**CCCSC(=S)[C@@H](N)[C@H]1CO1**

| product | reaction energy (kcal/mol) |
|---|---|
| CCCSC(=S)C(N)CC=O | -23.4 ± 0.8 |
| CCCS/C(S)=C(\N)C1CO1 | +1.2 ± 0.8 |

**N#C/C=N\C=O.Nc1[nH]ncc1O**

| product | reaction energy (kcal/mol) |
|---|---|
| N#C[C@@H](NC=O)[C@@]1(O)C=NNC1=N | -26.0 ± 0.9 |
| N#CCN(C=O)C1(N)NN=CC1=O | -21.6 ± 0.9 |

**SCN/C(=C(\S)Cl)C1CO1**

| product | reaction energy (kcal/mol) |
|---|---|
| [S-]C/[NH+]=C(/[C@@H]1CO1)[C@@H](S)Cl | +22.9 ± 0.7 |
| [S-]C[NH2+]/C(=C(\S)Cl)C1CO1 | +27.4 ± 0.7 |
| Cl.S=C=C(NCS)C1CO1 | +21.5 ± 0.7 |
| O=C/C=C(/NCS)C(S)Cl | -26.6 ± 0.7 |
| OC/C=C(/NCS)C(=S)Cl | -14.9 ± 0.7 |
| SCNC1=CCOC1(S)Cl | -24.6 ± 0.8 |

**C#C/N=C\SC.N=NCC1CC1**

| product | reaction energy (kcal/mol) |
|---|---|
| C=C(/N=C\SC)N/N=C/C1CC1 | -46.9 ± 0.8 |